Calculated relative energies of isomers, eV (gas phase, electronic energies; best shapes found; from a machine-learned potential, ±0.03 eV)

isomer,energy
N#CCC(Cl)=C=CF,0.00
FC(Cl)=C=CC1=NC1,1.71
FC(C#CCl)C1=NC1,2.09
FC1(C2=NC2)C=C1Cl,2.20

---

isomer,energy
C=C1C(=O)N=CC=CC1C,0.00
C=C1C(=O)N2CC2C=C1C,0.26
C=C(C=O)/C(C)=C\C1C=N1,1.88
CC(=C=O)/C(C)=C\C1C=N1,1.92

---

isomer,energy
C=NNC(C)(S)C(O)=S,0.00
CN1CSC(O)=C(S)N1,0.22
CN(CS)NC(S)=C=O,1.09

---

isomer,energy
CCC1=NPCCCN1C,0.00
C/C=C1/NPCCCN1C,0.22
CCC/P=N\C(CC)=N\C,0.52
C/C=C(\N=P)N(C)CCC,1.29

---

isomer,energy
CCC(C)N=C=O,0.00
CC1CCC(O)=N1,0.02
CCC(C)OC#N,1.01

---

isomer,energy
NC1=COC/C1=N/O,0.00
NC1=CCOC1N=O,0.67
NC1=COCC1N=O,0.86
N=C=COC/C=N/O,1.53